Easiest reactions found, calculated (electronic energies, gas phase; relative to separate molecules; products apart, ions in contact; closed-shell steps only; ±0.6 kcal/mol)

# CC1(C#N)CP1.CNCNCO

| product | reaction energy (kcal/mol) | barrier (kcal/mol) |
|---|---|---|
| CNCN(CO)C(=N)C1(C)CP1 | -15 | 54 |

* * *

# C=N[C@@H]1CCBO[C@]1(C)O

| product | reaction energy (kcal/mol) | barrier (kcal/mol) |
|---|---|---|
| C=[N+]1[BH-](O)CCC1C(C)=O | -1 | 47 |
| CC(=O)O[BH-]1CCC=[N+]1C | -24 | 48 |
| C/N=C/CCBOC(C)=O | 1 | 52 |
| C=NC(CCBO)C(C)=O | 4 | 53 |
| C=NC(CCBO)C(=C)O | 19 | 68 |
| C=C(O)OBCC/C=N/C | 23 | 68 |
| C=NC1CCBOC1=C.O | 21 | 75 |
| C.C=NC1CCBOC1=O | 6 | 90 |

* * *

# CC(OCN)SC(=O)O

| product | reaction energy (kcal/mol) | barrier (kcal/mol) |
|---|---|---|
| CC(S)OCN.O=C=O | -3 | 42 |
| CC(S)OCNC(=O)O | -10 | 42 |
| C=COCN.OC(O)=S | 29 | 42 |
| C=N.CC(O)SC(=O)O | 17 | 49 |
| C=CSC(=O)O.NCO | 19 | 78 |

* * *

# C=C1CC(C)CON1

| product | reaction energy (kcal/mol) | barrier (kcal/mol) |
|---|---|---|
| CC(=N)CC(C)C=O | -39 | 39 |
| CC1=NOCC(C)C1 | -13 | 55 |

* * *

# O=CC=[B-](O)O

| product | reaction energy (kcal/mol) | barrier (kcal/mol) |
|---|---|---|
| C=CO.O=B[O-] | 0 | 55 |
| OC=C=[B-](O)O | 47 | 70 |
| O/[C-]=C\B(O)O | 49 | 75 |

* * *

# C=N/N=C(\CC)CNC

| product | reaction energy (kcal/mol) | barrier (kcal/mol) |
|---|---|---|
| C=NN/C(=C/NC)CC | 7 | 63 |